Calculated relative energies of isomers, eV (gas phase, electronic energies; best shapes found; ±0.02 eV)

| isomer | energy |
|---|---|
| C=C(C)C(C)(Cl)O[SiH3] | 0.00 |
| C=C(C)OC(C)([SiH3])Cl | 1.41 |
| C=C(C)C([SiH3])(Cl)OC | 1.73 |
| C=C(C)C(C)([SiH3])OCl | 2.99 |